Computed reactions, easiest found (electronic energies, gas phase; relative to the pair in contact; products in contact; ±0.8 kcal/mol)

Reactant: C=[N+]([O-])[O-].CC(=O)CC1=CC1
Product: CC(=O)CC1=[C-]C1.C[N+](=O)[O-]
Barrier: 31 kcal/mol
Reaction energy: +29 kcal/mol

Reactant: C=[N+]([O-])[O-].CC(=O)CC1=CC1
Product: C=C(C=O)CC(C)=O.C=N[O-]
Barrier: 35 kcal/mol
Reaction energy: -53 kcal/mol

Reactant: C=[N+]([O-])[O-].CC(=O)CC1=CC1
Product: C=CC(=C)CC(C)=O.O=N[O-]
Barrier: 39 kcal/mol
Reaction energy: -56 kcal/mol